Loss of fluoride, calculated (gas phase, no zero-point energy; products in contact; ±0.3 kcal/mol)

reaction energy in kcal/mol
[O-]NCF>>C1NO1.[F-]  -8.4
[O-]NCF>>C=NO.[F-]  -37.0
[O-]NCC(F)F>>FC1CNO1.[F-]  +1.7
[O-]NCCF>>C1CON1.[F-]  +2.3